Isomers, calculated energies in kcal/mol (gas phase, electronic energies; best shapes found; machine-learned potential, ±0.7 kcal/mol)

isomer,energy
CC1=NC(SS)[SiH2]N1,0.0
CC1=[NH+][SiH2]C(S[S-])N1,9.9
C=C1N[SiH2]C(SS)N1,10.9

isomer,energy
N#CC(=N)/C=C/Cl,0.0
N#C/C(C=N)=C\Cl,0.1
N#CC1=CC(Cl)N1,18.7
N#C[C@]12N[C@H]1[C@H]2Cl,41.5
N#C[C@H]1N[C][C@H]1Cl,50.3

isomer,energy
S=C(Br)N=C=C(Cl)C1C=NC1,0.0
[S-]/C(=N\C#CCl)[N+]1=CC(Br)C1,18.1
C=C/C=N/C(=S)N(Br)C#CCl,21.2
S=C(N(Br)C#CCl)N1C=CC1,36.3

isomer,energy
O=NN1CCOCC(=S)N1,0.0
O=NN1CCOCC(S)=N1,5.9
O=NSC1COCCN=N1,18.0
O=NN1CCOCC2SN21,27.2
O=NN1CCOCC=[N+]1[S-],31.7
C=COCC1SN1/N=N/O,33.1